Loss of ethane, calculated barrier and reaction energy (electronic energies, gas phase; products apart; closed-shell steps only)

barrier, reaction energy in kcal/mol
- CCC1(O)C=CCC1=O → CC.O=C1C=CC=C1O: 70.3 ± 2.0, +21.9 ± 0.4
- C=C(PC)C(C)(O)CC → C=C(PC)C(C)=O.CC: 86.3 ± 0.6, +7.9 ± 0.6
- CCC(O)(C[SiH2]C)CC(C)=N → CC.C[SiH2]CC(=O)CC(C)=N: 89.2 ± 0.8, +9.6 ± 0.8
- CC[C@]1(S)C[C@@H](OC)[C@@H]1C → CC.CO[C@@H]1CC(=S)[C@H]1C: 84.3 ± 0.7, +18.5 ± 0.7
- CCC1(O)C=CCC1=O → CC.O=C1C=CCC1=O: 92.6 ± 0.4, +14.6 ± 0.4
- CCS/C(O)=C(\O)C(C)Cl → CC.CC(Cl)C(=O)C(O)=S: 58.7 ± 2.1, +2.9 ± 0.7
- CCC(O)(C[SiH2]C)CC(C)=N → CC.C[SiH2]/C=C(/O)CC(C)=N: 109.7 ± 0.8, +17.8 ± 0.8
- C=CC(C)C(=N)CC → C=CC(C)C#N.CC: 99.3 ± 0.6, +5.8 ± 0.6
- CCC(C)(CCCN)OC → CC.CO/C(C)=C/CCN: 113.6 ± 0.7, +18.4 ± 0.7
- CCC(C)(C=O)/C=C/N → CC.CC(=C=O)/C=C/N: 77.3 ± 0.6, +20.7 ± 0.6
- CCC(F)(S)CC(C)=S → CC.CC(=S)CC(F)=S: 90.2 ± 2.1, +18.8 ± 0.6
- CCC(C)(C)O[SiH2]C → CC.C[SiH-][O+]=C(C)C: 95.0 ± 0.6, +67.6 ± 0.6